Calculated reaction energies (electronic energies, gas phase; products apart; machine-learned potential, ±3 kJ/mol)

# C=NC1CN=NC=C1Cl
* Cl[C@]12C=NN3C[C@H]1N2C3, reaction energy -24 kJ/mol
* C=N/C=C(Cl)/C=N\N=C, reaction energy 34 kJ/mol
* C=N[C@H]1C=NN=C[C@@H]1Cl, reaction energy -26 kJ/mol
* C=N[C@H]1C=NN=C[C@H]1Cl, reaction energy -14 kJ/mol
* C#N.ClC1=CCN=NC1, reaction energy 8 kJ/mol
* C=N.Clc1ccnnc1, reaction energy -48 kJ/mol
* C=N[C@]12CN1N=C[C@@H]2Cl, reaction energy 23 kJ/mol
* Cl[C@H]1C=NN2C=N[C@H]1C2, reaction energy -55 kJ/mol